Computed reactions, easiest found (gas phase, no zero-point energy; reactants and products apart; closed-shell steps only)

CC(C)(C)CC(=O)F.N
  CC(C)(C)CC(N)=O.F   barrier 25.7 ± 0.6 kcal/mol, reaction energy -5.3 ± 0.6 kcal/mol
  CC(C)(C)C.NC(=O)F   barrier 80.1 ± 0.6 kcal/mol, reaction energy -5.9 ± 0.6 kcal/mol

COc1ccc(C(O)Cl)cc1
  COc1ccc(C=O)cc1.Cl   barrier 23.1 ± 0.8 kcal/mol, reaction energy 5.4 ± 0.8 kcal/mol
  COC1=CCC(Cl)(C=O)C=C1   barrier 67.4 ± 0.8 kcal/mol, reaction energy 24.9 ± 0.8 kcal/mol
  O[C@H](Cl)[C@@H]1C=C[C@]2(C=C1)CO2   barrier 93.4 ± 0.8 kcal/mol, reaction energy 34.2 ± 0.8 kcal/mol

CS.O=C(F)CC(F)F
  CSC(=O)CC(F)F.F   barrier 32.8 ± 0.6 kcal/mol, reaction energy -5.8 ± 0.6 kcal/mol
  CSC(O)(F)CC(F)F   barrier 43.3 ± 0.7 kcal/mol, reaction energy -4.3 ± 0.6 kcal/mol

C=C(C)OC(S)C(C)(F)F
  CC(C)=O.CC(F)(F)C=S   barrier 29.0 ± 0.7 kcal/mol, reaction energy 6.9 ± 0.7 kcal/mol
  C=C(C)O.CC(F)(F)C=S   barrier 44.2 ± 0.7 kcal/mol, reaction energy 17.9 ± 0.7 kcal/mol
  C=C(C)OC(=S)C(C)F.F   barrier 65.4 ± 0.7 kcal/mol, reaction energy 11.3 ± 0.7 kcal/mol
  C=C(C)OC(S)C(=C)F.F   barrier 66.3 ± 0.7 kcal/mol, reaction energy 28.8 ± 0.7 kcal/mol
  C#CC.CC(F)(F)C(O)S   barrier 82.5 ± 0.7 kcal/mol, reaction energy 31.6 ± 0.7 kcal/mol
  C=C=C.CC(F)(F)C(O)S   barrier 85.3 ± 0.7 kcal/mol, reaction energy 33.0 ± 0.7 kcal/mol

CS.O=C(F)CC(F)(F)F
  CSC(=O)CC(F)(F)F.F   barrier 34.3 ± 0.7 kcal/mol, reaction energy -5.7 ± 0.7 kcal/mol
  CSC(O)(F)CC(F)(F)F   barrier 38.9 ± 0.7 kcal/mol, reaction energy -4.0 ± 0.7 kcal/mol

C=P.COCC(=O)F
  CO/C=C(\F)OPC   barrier 29.7 ± 0.6 kcal/mol, reaction energy -8.4 ± 0.6 kcal/mol
  C=POC(F)COC   barrier 46.6 ± 0.6 kcal/mol, reaction energy -17.4 ± 0.6 kcal/mol
  COPCCC(=O)F   barrier 50.6 ± 0.6 kcal/mol, reaction energy -44.8 ± 0.6 kcal/mol
  C=PC(O)(F)COC   barrier 67.6 ± 0.6 kcal/mol, reaction energy -4.6 ± 0.6 kcal/mol

CSC(C)(C=S)/C=N/O
  C=S.CC(/C=N/O)=C\S   barrier 36.4 ± 0.6 kcal/mol, reaction energy 25.0 ± 0.6 kcal/mol
  C/C(C=S)=C\NO.C=S   barrier 43.6 ± 0.6 kcal/mol, reaction energy 30.3 ± 0.7 kcal/mol
  CSC(C)(C#N)C=S.O   barrier 64.9 ± 0.7 kcal/mol, reaction energy -27.0 ± 0.6 kcal/mol

CC(CO)C(C)(C)N
  C=C(C)C(C)CO.N   barrier 70.2 ± 0.6 kcal/mol, reaction energy 14.6 ± 0.6 kcal/mol
  CC(C)=C(C)CO.N   barrier 73.0 ± 0.6 kcal/mol, reaction energy 15.5 ± 0.6 kcal/mol
  C.CC(=N)C(C)CO   barrier 86.4 ± 2.1 kcal/mol, reaction energy 9.2 ± 0.6 kcal/mol
  C=O.CCC(C)(C)N   barrier 91.4 ± 0.6 kcal/mol, reaction energy 18.5 ± 0.6 kcal/mol
  CCC(O)C(C)(C)N   barrier 98.4 ± 0.7 kcal/mol, reaction energy -4.3 ± 0.6 kcal/mol
  CC(C)=N.CCCO   barrier 100.0 ± 0.6 kcal/mol, reaction energy 15.3 ± 0.6 kcal/mol
  C[C@H]1CC[C@]1(C)N.O   barrier 100.1 ± 0.6 kcal/mol, reaction energy 12.5 ± 0.6 kcal/mol

F.O=C(F)Cc1cccs1
  OC(F)(F)Cc1cccs1   barrier 37.4 ± 0.7 kcal/mol, reaction energy -6.6 ± 0.7 kcal/mol
  O=C(F)CC1(F)CC=CS1   barrier 53.5 ± 0.7 kcal/mol, reaction energy 6.3 ± 0.7 kcal/mol
  O=C(F)CC1=CC(F)CS1   barrier 53.9 ± 0.7 kcal/mol, reaction energy 6.0 ± 0.7 kcal/mol
  O=C(F)C[C@H]1SC=C[C@@H]1F   barrier 54.3 ± 0.7 kcal/mol, reaction energy 7.5 ± 0.7 kcal/mol
  O=C(F)CC1=CCC(F)S1   barrier 55.0 ± 0.7 kcal/mol, reaction energy 5.6 ± 0.7 kcal/mol
  O=C(F)C[C@H]1C=C[C@H](F)S1   barrier 61.3 ± 0.7 kcal/mol, reaction energy 7.0 ± 0.7 kcal/mol

CC1=C(O)C([SiH3])(P)NCO1
  C=N[C@]([SiH3])(P)[C@@H](O)C(C)=O   barrier 53.6 ± 0.7 kcal/mol, reaction energy 1.1 ± 0.7 kcal/mol
  C[C@H]1OCN[C@]2([SiH3])P[C@]12O   barrier 59.7 ± 2.1 kcal/mol, reaction energy 3.7 ± 0.7 kcal/mol

C=C1CCCCC1=S
  C=C1CCCC=C1S   barrier 56.8 ± 0.6 kcal/mol, reaction energy -0.6 ± 0.6 kcal/mol
  C=CCC(=S)C(=C)C   barrier 70.9 ± 0.6 kcal/mol, reaction energy 19.5 ± 0.6 kcal/mol
  C1=C2CSC2CCC1   barrier 73.2 ± 0.6 kcal/mol, reaction energy 4.4 ± 0.6 kcal/mol
  CC12CCCC=C1S2   barrier 79.8 ± 2.1 kcal/mol, reaction energy 18.7 ± 0.6 kcal/mol
  C=C1CC[C@H]2C[C@@]12S   barrier 82.0 ± 2.1 kcal/mol, reaction energy 12.1 ± 0.6 kcal/mol
  C[C@]12C[C@H]1CCC2=S   barrier 85.3 ± 2.1 kcal/mol, reaction energy 4.3 ± 0.6 kcal/mol

COc1ccc(CC(=O)F)cc1.O=CO
  COc1ccc(CC(O)(F)OC=O)cc1   barrier 44.3 ± 1.1 kcal/mol, reaction energy -2.1 ± 1.1 kcal/mol